Loss of hydrogen cyanide, calculated (gas phase, electronic energies; closed-shell steps only)

barrier in kcal/mol
- C=NC(N)(C(=O)O)C(=O)F → C#N.[NH3+]/C(C(=O)O)=C(/[O-])F: 42.9 ± 0.8
- C#C/C(N=C)=N\C(=C=O)C#N → C#N.C=C=C=NC(=C=O)C#N: 47.7 ± 0.8
- C=NC(N)(C(=O)O)C(=O)F → C#N.NC(C(=O)F)=C(O)O: 50.3 ± 0.8
- N#COCC(=N)C[SiH3] → C#N.N=C1CO[SiH2]C1: 51.5 ± 0.6
- CN(O)CCC=N → C#N.CCN(C)O: 103.7 ± 0.5
- CC(C)[C@@H](C)[C@@H](Cl)CC=N → C#N.CC(C)[C@@H](C)[C@H](C)Cl: 104.8 ± 2.1